Loss of methane: 12 computed examples (gas phase, no zero-point energy; products apart; closed-shell steps only)

(barrier, reaction energy; kcal/mol)
CBCCOC>>B=CCOC.C  61.7 ± 0.4  47.5 ± 0.4
CC1(C)C=NCS1>>C.Cc1cncs1  73.0 ± 0.5  -0.9 ± 0.5
CN1/C(=C\Cl)OCOC1(C)O>>C.CN1C(=O)OCO/C1=C/Cl  78.3 ± 0.8  -5.4 ± 0.8
C=C[Si@@](C)(SCl)[C@@](C)(F)S>>C.C=C[Si](C)(SCl)C(F)=S  85.8 ± 2.2  15.9 ± 0.7
CC[C@@](C)(O)[Si@@H](C)N>>C.CCC(=O)[SiH](C)N  87.1 ± 0.6  9.6 ± 0.6
CCN/N=C/N>>C.C=N/N=C/N  87.4 ± 2.0  9.3 ± 0.4
CCSCOC(C)N>>C.CCSCOC=N  90.2 ± 0.6  9.8 ± 0.6
C=C([C@@H](C)O)[C@@H](F)COC>>C.C=C(C=O)C(F)COC  92.1 ± 0.7  8.7 ± 0.7
CCP(C)C(N)COC>>C.CCP(C)C(N)C=O  93.0 ± 2.1  -1.8 ± 0.6
C/N=C(/CC(C)O)C(=O)Br>>C.C/N=C(/CC=O)C(=O)Br  93.7 ± 0.7  15.9 ± 0.7
CC(PO)N(C)C(C)(C)O>>C.CN(/C=P\O)C(C)(C)O  95.5 ± 0.7  10.6 ± 0.7
CC[C@@H](C)CN[C@@H](N)OC>>C.CC/C=C/NC(N)OC  98.8 ± 2.1  16.9 ± 0.7